Computed reactions, easiest found (gas phase, no zero-point energy; products apart; closed-shell steps only; ±0.6 kcal/mol)

N#CCCC(=O)C[SiH3]

| product | barrier (kcal/mol) | reaction energy (kcal/mol) | kind |
|---|---|---|---|
| O=C1CCC=N[SiH2]C1 | 61 | -14 |  |
| O=C1CC/C(=N/[SiH3])C1 | 61 | -5 |  |
| N#CCC/C(O)=C/[SiH3] | 63 | 9 | [1,3] hydrogen shift |
| C=[SiH2].N#CCCC=O | 73 | 50 |  |
| N=C1CC/C(=C/[SiH3])O1 | 75 | 8 |  |
| N=C1CC/C(=C\[SiH3])O1 | 76 | 8 |  |
| N=C1CCC(=O)C1[SiH3] | 92 | 1 |  |
| N=C=CCC(=O)C[SiH3] | 93 | 28 |  |
| N=C1CC1C(=O)C[SiH3] | 98 | 38 |  |